Calculated relative energies of isomers, eV (electronic energies, gas phase; best shapes found)

FC1C(=S)CN=C1Cl < F[C@H]1S[C@@]12CN=C2Cl < FC1(C=S)CN=C1Cl < C=N/C(Cl)=C1/SC1F < FC(S)C1=CN=C1Cl
0.00, 0.90 ± 0.02, 1.00 ± 0.02, 1.07 ± 0.03, 2.50 ± 0.02

CC(=O)/C(=C\N)CCN < CC(=O)C1(C(N)N)CC1 < C=C(O)C1(C(N)N)CC1
0.00, 0.53 ± 0.03, 1.09 ± 0.03

C=C1CC=CCC1 < C=C1C[C@H]2C[C@H]2C1 < C=C(C)CC1C=C1
0.00, 0.42 ± 0.01, 2.31 ± 0.01

C=C1CCC(F)(N(C)C)O1 < C=C=CCC(O)(F)N(C)C < CN(C)[C-]1CCC(CF)=[O+]1
0.00, 1.12 ± 0.03, 2.38 ± 0.03

N#CC#CNS < N=C=C=C=NS < N#CC=C=[NH+][S-]
0.00, 0.47 ± 0.02, 0.48 ± 0.02

CC1(C)OCCC1N < C=CC(N)C(C)(C)O < C[C@H]1OC(C)(C)[C@H]1N
0.00, 0.36 ± 0.02, 0.54 ± 0.02